Retro-[2+2] cycloaddition, calculated (gas phase, no zero-point energy; products apart; closed-shell steps only; machine-learned potential)

(barrier, reaction energy; kcal/mol)
CC(/C=C1\NCC1=O)ON | C=N.CC(C=C=C=O)ON | 72.0 ± 0.7 | +38.5 ± 0.7
FC#CC1=C(F)CO1 | C=O.FC#CC#CF | 72.5 ± 0.6 | +29.6 ± 0.6
CS[C@]1([C@H](C)C=O)CS[C@H]1[SiH3] | C=C(SC)C(C)C=O.[SiH3]C=S | 66.4 ± 2.2 | +24.6 ± 0.8
C=NNC1(C(C)C)CCO1 | C=NNC(=C)C(C)C.C=O | 39.7 ± 0.7 | +15.4 ± 0.7
CCCC1(F)CCO1 | C=C.CCCC(=O)F | 59.3 ± 0.6 | -1.7 ± 0.6
C#C[C@]1(Br)OO[C@H]1C | C#CC(=O)Br.CC=O | 26.2 ± 2.1 | -62.8 ± 0.6
CC1(SN=O)CNC1=S | C=C(C)SN=O.N=C=S | 53.9 ± 0.8 | +9.1 ± 0.6
SNC#CC1CSN1 | C=S.N=CC#CNS | 49.2 ± 2.1 | +8.7 ± 0.6
CCC1(O)[C@H](C)C[C@H]1C | C/C=C(/O)CC.C=CC | 72.1 ± 2.0 | +20.7 ± 0.4
C[C@H](Cl)[C@@]1(C)CO[C@@H]1Br | C/C(=C\Br)C(C)Cl.C=O | 70.7 ± 2.1 | +14.0 ± 0.6